Isomers by computed energy, kJ/mol (gas phase, no zero-point energy; best shapes found)

C=C(F)P1N=C(C)CC(C)=N1  0
C=C1CC(C)=NP(C(=C)F)N1  31 ± 3
CC1=CC(C)=NP2N1C2(C)F  33 ± 3
CC1=NP2N3[C@@](C)(C1)C[C@]32F  64 ± 4

---

CSCC(=O)NC=S  0
CSCC(=O)/N=C/S  62 ± 2
[CH2-][S+]1CC(=O)N1CS  230 ± 2

---

N#Cc1ccc2c(c1)O/C(=N\CBr)C2  0
N#Cc1ccc(CC(=O)/N=C/Br)cc1  12 ± 4
N#CC1=CC=C2CC3=N[C@@H](Br)[C@@H]1[C@@H]2O3  255 ± 4

---

N/C=C\N=C\S  0
N=C/C=N/CS  28 ± 2
N=C=CNCS  94 ± 2
N/C=C\N1CS1  97 ± 2
N=CCN1CS1  108 ± 2
N=C/C=[NH+]/C[S-]  126 ± 2

---

C/N=C(OCP)/C(F)=N\O  0
C/N=C1\OC[PH2]2ON2C1F  26 ± 3
C/N=C(\OCP)C(F)N=O  75 ± 3
CN1ON=C(F)C1OCP  122 ± 3
C=N[C@@]1(OCP)[C@H](F)N1O  123 ± 3

---

CC(=O)c1ccc([SiH3])cc1  0
O=CCc1ccc([SiH3])cc1  35 ± 3
[SiH3]c1ccc(C2CO2)cc1  123 ± 3
O=C/C=C1/C=CC([SiH3])=CC1  138 ± 3